Calculated relative energies of isomers, kcal/mol (electronic energies, gas phase; best shapes found; machine-learned potential, ±0.6 kcal/mol)

CC1=CC(CF)=CC1 < CC1C=CC=C1CF < CC1C=CC(CF)=C1 < FCC1=C[C@H]2C[C@H]2C1 < FCC1=CC[C@H]2C[C@@H]12
0.0, 1.9, 2.7, 12.2, 12.5

BN(N)/C=C1/CCOC1C < B[C@]1(/C=N/N)CCO[C@@H]1C < BC(C=C)(/C=N/N)CCO
0.0, 22.8, 34.9

CP1COCC1CO < C=C(CO)P(=C)(C)O < C=C(CO)P(C)CO < CP1COC1(C)CO < CP(CO)C1(C)CO1
0.0, 5.9, 9.3, 12.4, 20.2

CC1=NC(P)CC1 < CC/C(C)=N/C=P < C/C=C(/C)NC=P < C/C=C(C)\N=C\P < CC1=N[C@H](P)[C@@H]1C < C=C/C(C)=N\CP < C=C[C-](C)/[NH+]=C/P < CC1C/C1=N\CP
0.0, 15.8, 16.4, 19.7, 22.1, 23.4, 40.3, 41.7

C/N=C/CC(=O)F < CN1C(=O)CC1F < CNC(F)C=C=O < C=NC(F)CC=O < CN1C(O)=CC1F
0.0, 0.3, 17.8, 17.9, 35.6

C[C@H]1CC(=O)C[C@@H](S)C1 < C[C@H]1CC(O)=C[C@@H](S)C1 < C[C@H]1C=C(O)C[C@@H](S)C1 < C[C@H]1C[C@H](O)[C@H]2S[C@H]2C1 < CC(C)C/C(O)=C\C=S < CC(C)CC(S)C=C=O
0.0, 8.7, 9.5, 12.9, 21.3, 26.4